Lowest calculated barriers found (gas phase, no zero-point energy; relative to separate molecules; ±0.8 kcal/mol)

reaction, reaction energy, barrier (kcal/mol)
BC(C)CF.CON1CC1=O>>CON(C=O)CBC(C)CF,-59.3,10.4